Computed activation energies (electronic energies, gas phase; closed-shell steps only; machine-learned potential)

Start: O=NC1=C=C(C#CS)OCC1

| product | barrier (eV) | kind |
|---|---|---|
| O/N=C1/C2=C(C#CS)OCC21 | 1.68 ± 0.09 |  |

---

Start: BB(NCOC)C(O)=C=N

| product | barrier (eV) | kind |
|---|---|---|
| BB(N=C)C(O)=C=N.CO | 2.71 ± 0.03 | loss of methanol |

---

Start: C=C=C=C1CCC1(N=C)N=O

| product | barrier (eV) | kind |
|---|---|---|
| C=C1C#CCC/C(N=O)=N/C1 | 0.83 ± 0.03 | [3,3] sigmatropic shift |
| C#N.C=C=CC1=C(N=O)CC1 | 1.96 ± 0.03 | loss of hydrogen cyanide |
| O=N[C@]12CC[C@]13C#CCCN32 | 2.00 ± 0.03 |  |
| C=C=C1CNC2(N=O)CC=C12 | 2.79 ± 0.03 |  |
| C#CC#CC(CC)(N=C)N=O | 3.63 ± 0.09 |  |

---

Start: NOC1=CC(=O)CC=N1

| product | barrier (eV) | kind |
|---|---|---|
| C=C/N=C(\C=C=O)ON | 1.44 ± 0.03 | ring opening |
| NOC1=NC=CC(=O)C1 | 1.91 ± 0.03 | [1,5] hydrogen shift |
| NOc1cc(O)ccn1 | 2.27 ± 0.03 | [1,3] hydrogen shift |

---

Start: CN(/C(F)=C/Cl)C1(F)CCC1

| product | barrier (eV) | kind |
|---|---|---|
| CN(C1=CCC1)/C(F)=C/Cl.F | 1.78 ± 0.03 | loss of hydrogen fluoride |
| C/N=C(\F)CCl.FC1=CCC1 | 2.53 ± 0.03 |  |
| C[N+]1=C(F)C(Cl)CCC[C-]1F | 3.37 ± 0.03 | [1,4] shift of a group |
| CN1/C(=C/Cl)[C@@H]2C[C@@]1(F)C2.F | 3.81 ± 0.03 | loss of hydrogen fluoride |
| CN1[C@@]2(F)C[C@H](C2)[C@]1(F)CCl | 4.37 ± 0.03 |  |

---

Start: C[C@]1(O)O[C@@H](F)S1

| product | barrier (eV) | kind |
|---|---|---|
| CC(=O)O.FC=S | 1.25 ± 0.02 | retro-[2+2] cycloaddition |
| CC(O)=S.O=CF | 1.31 ± 0.02 | retro-[2+2] cycloaddition |
| CC(=O)SC(O)F | 2.01 ± 0.02 |  |